Loss of carbon dioxide, calculated (gas phase, no zero-point energy; products apart; closed-shell steps only)

(barrier, reaction energy; kJ/mol)
- O=C(O)c1ccc(-c2ccc(F)cc2)cc1 → Fc1ccc(-c2ccccc2)cc1.O=C=O: 309 ± 5, -9 ± 5
- C=Cc1ccc(C(=O)O)cc1 → C=Cc1ccccc1.O=C=O: 309 ± 2, -8 ± 2
- O=C(O)Cc1ccc(O)cc1 → Cc1ccc(O)cc1.O=C=O: 311 ± 2, -26 ± 2
- O=C(O)c1ccc(O)cc1 → O=C=O.Oc1ccccc1: 302 ± 2, -5 ± 2
- COC(=O)c1ccc(C(=O)O)cc1 → COC(=O)c1ccccc1.O=C=O: 315 ± 2, -13 ± 2
- O=C(O)SCO → O=C=O.OCS: 195 ± 2, -11 ± 2
- O=C[C@]12C[C@H]1OC(=O)S2 → O=C=O.O=CC1(S)C=C1: 370 ± 3, 100 ± 3
- O=C(O)Cc1ccc(O)cc1 → C=C1C=CC(O)=CC1.O=C=O: 234 ± 2, 106 ± 2
- O=C(O)c1ccc(CCl)cc1 → ClCc1ccccc1.O=C=O: 312 ± 4, -11 ± 3